Calculated reaction energies (gas phase, no zero-point energy; relative to separate molecules; from a machine-learned potential, ±4 kJ/mol)

N#C/C=C\c1ccncc1.O=[O+][O-]
→ N#C[C@@H]1OOO[C@@H]1c1ccncc1: energy change -189 kJ/mol


N#C/C=C\c1ccco1.O=[O+][O-]
→ N#C/C=C\C1=C[C@@H]2OOO[C@@H]2O1: energy change -185 kJ/mol
→ N#C[C@@H]1OOO[C@@H]1c1ccco1: energy change -173 kJ/mol
→ N#C/C=C\[C@@]12OC=C[C@@H]1OOO2: energy change -163 kJ/mol


CS(=O)/C=C\C#N.O=[O+][O-]
→ CS(=O)C1OOOC1C#N: energy change -204 kJ/mol